Loss of ammonia, calculated (gas phase, no zero-point energy; closed-shell steps only; ±0.6 kcal/mol)

barrier in kcal/mol
CN/C=C(\CN)OC(O)F>>C=C(/C=N/C)OC(O)F.N  34.1
C/C(=N/C(N)O)C(C)C>>C/C(=N/C=O)C(C)C.N  38.3
C[C@@H](SC(=S)Cl)[C@](C)(N)O>>CC(=O)C(C)SC(=S)Cl.N  41.3
C[C@@](N)(O)[C@@H](N)Br>>CC(=O)C(N)Br.N  45.8
C=C(CCN)OCC>>C=CC(=C)OCC.N  68.1
COC1(N)CCN(C)C1>>COC1=CCN(C)C1.N  72.8